Reactions found by calculation (gas phase, electronic energies; relative to the pair in contact; products in contact; ±0.6 kcal/mol)

O=S(=O)(CCl)[O:2][OH:3].[Cl-:1]>>O=S(=O)(CCl)[O-:2].[Cl:1][OH:3]
broken O2-O3; formed Cl1-O3
Ea = 11 kcal/mol; reaction energy -32 kcal/mol